Isomers, calculated energies in kJ/mol (electronic energies, gas phase; best shapes found; ±3 kJ/mol)

isomer,energy
CCC1C=C(Cl)CC1,0
C=C(Cl)C/C=C/CC,72
C/C=C\[C@@H]1C[C@]1(C)Cl,95
CC[C@@H]1C[C@@]2(Cl)C[C@@H]12,121

---

isomer,energy
CNC(=O)C(C)/C=C(/C)F,0
C=C(F)CC(C)C(=O)NC,10
CNC1=C(C)CC(C)(F)O1,28
CNC(=O)[C@@]1(C)C[C@]1(C)F,28
CN=C=C(C)CC(C)(O)F,103
C=C(F)OC(NC)=C(C)C,149

---

isomer,energy
CN1NC(=S)CCCC1N,0
CN1N=C(S)CCCC1N,27
CN/N=C(/S)CCCC=N,81
CN/N=C(/S)CC/C=C/N,93

---

isomer,energy
C=C(F)/N=C(/C)F,0
CC1=NCC1(F)F,33
C=N/C(F)=C(\C)F,47
C[C@@]1(F)N=C[C@H]1F,56
C[C@@]1(F)N=C[C@@H]1F,67
CC(F)(F)C1=NC1,97
C[C@@]1(F)N2C[C@@]21F,161

---

isomer,energy
N=C(F)C(O)N=O,0
NC1(F)OC=[N+]1[O-],50
N[C@@]1(F)O[C@@H]1N=O,72

---

isomer,energy
C=COC1=C(C=O)CC=C1C,0
C=C(C)C(=C=CCC=O)C=O,84
C#C/C(C=O)=C(/C)CCC=O,89
C#CC(C=O)(OC=C)C(=C)C,201

---

isomer,energy
C#Cc1cc[nH]c1Cl,0
C#CC1=CCN=C1Cl,47
C#CC1=C(Cl)N=CC1,58
C=C1C2=C1C(Cl)=NC2,271

---

isomer,energy
CC(C)C1(F)N=CNCN1,0
CC(C)/C(F)=N/CNC=N,38
C=NC(F)(/N=C\N)C(C)C,48
C=NC(F)(NC=N)C(C)C,59
[C-]#[N+]C(F)(NCN)C(C)C,107
CC(C)C1(F)N=C[N-]C[NH2+]1,117

---

isomer,energy
CC1=NNC2CCC=C12,0
C/C(=N/N)C1=CCC=C1,32
C/C(N=N)=C1\C=CCC1,46

---

isomer,energy
COC1=CNC(O)N=C1O,0
CO/C(C=N)=C(\O)NC=O,18
CO/C(C=N)=C(O)/N=C/O,47